Substituent effects on [R]C(C)=O, calculated (gas phase, no zero-point energy; closed-shell steps only; lowest routes found)

R = amino: CC(N)=O → NC1CO1

| R | barrier (kcal/mol) | reaction energy (kcal/mol) |
|---|---|---|
| H | 88 ± 2 | 26 ± 1 |
| cyano | 90 ± 2 | 26 ± 1 |
| chloro | 95 ± 2 | 37 ± 1 |
| fluoro | 100 ± 2 | 41 ± 1 |
| amino | 104 ± 2 | 42 ± 1 |